[1,3] shift of a group, calculated barrier and reaction energy (gas phase, no zero-point energy; closed-shell steps only)

(barrier, reaction energy; kcal/mol)
CCN1CC=C1ONC | CCN1CC(NC)C1=O | 24.5 ± 2.1 | -69.2 ± 0.6
C=C1C(Cl)N1C | C/N=C1/CC1Cl | 36.6 ± 2.0 | -4.1 ± 0.4
CC(C#CNO)NCO | CC(NCO)C(O)=C=N | 48.2 ± 2.1 | -46.5 ± 0.6
C/C=C1/[C@@H](N)CC[C@H]1F | C[C@@H](F)C1=CCC[C@@H]1N | 58.5 ± 0.6 | -1.3 ± 0.6
CNC/C(CO)=C(/C)O | C=C(CNC)C(C)(O)O | 68.4 ± 0.6 | -3.2 ± 0.6
CSC=C=C(P)C(C)Br | C/C(C=S)=C(\P)C(C)Br | 74.6 ± 0.6 | -13.9 ± 0.6